Easiest reactions found, calculated (gas phase, electronic energies; products apart; from a machine-learned potential)

reactant: O=C(F)OC1OP1
product: C1=PO1.O=C(O)F
barrier: 179 ± 2 kJ/mol
reaction energy: 147 ± 2 kJ/mol

reactant: O=C(F)OC1OP1
product: O=CPOC(=O)F
barrier: 191 ± 2 kJ/mol
reaction energy: -66 ± 2 kJ/mol

reactant: O=C(F)OC1OP1
product: O=CF.O=CP=O
barrier: 213 ± 2 kJ/mol
reaction energy: 37 ± 2 kJ/mol

reactant: O=C(F)OC1OP1
product: O=C(F)OC(=O)P
barrier: 234 ± 9 kJ/mol
reaction energy: -54 ± 2 kJ/mol

reactant: O=C(F)OC1OP1
product: O=C1OC(PF)O1
barrier: 274 ± 2 kJ/mol
reaction energy: -66 ± 2 kJ/mol


reactant: CCC1=C(Cl)NO1
product: CCC(=O)C(=N)Cl
barrier: 77 ± 9 kJ/mol
reaction energy: -277 ± 2 kJ/mol